Calculated reactions (electronic energies, gas phase; relative to separate molecules; closed-shell steps only; from a machine-learned potential)

From C=COC.COC[SiH2]Cl
→ COC[SiH2]CC(Cl)OC: barrier 155 ± 3 kJ/mol
→ C=C.COC[SiH](Cl)OC: barrier 232 ± 3 kJ/mol
→ COC[Si@H](Cl)[C@H](C)OC: barrier 312 ± 3 kJ/mol  (addition)
→ CO[C@H](C)[C@H](OC)[SiH2]Cl: barrier 388 ± 3 kJ/mol  (addition)
→ COC(C)COC[SiH2]Cl: barrier 392 ± 3 kJ/mol  (addition)


From CCCN=C=C=N
→ CC/C=N\[C]C=N: barrier 158 ± 2 kJ/mol  ([1,4] hydrogen shift)
→ CCCC(=N)C#N: barrier 212 ± 9 kJ/mol  ([1,3] shift of a group)
→ N=CC1=NCCC1: barrier 257 ± 2 kJ/mol


From C=CO.OC[SiH2]Cl
→ OCC[SiH](Cl)CO: barrier 174 ± 2 kJ/mol  (addition)
→ CC(O)OC[SiH2]Cl: barrier 183 ± 2 kJ/mol  (addition)
→ C[C@H](O)[Si@@H](Cl)CO: barrier 211 ± 2 kJ/mol  (addition)


From CC(=O)O[SiH2]Cl.NN
→ C.NNC(=O)O[SiH2]Cl: barrier 313 ± 2 kJ/mol


From C=COC.CO[SiH2]Cl
→ CO[SiH2]CC(Cl)OC: barrier 155 ± 2 kJ/mol
→ COCC[SiH](Cl)OC: barrier 198 ± 2 kJ/mol  (addition)
→ CO/C=C/[SiH](Cl)OC.[H][H]: barrier 248 ± 2 kJ/mol
→ C.C=CO[SiH](Cl)OC: barrier 273 ± 2 kJ/mol
→ CO[C@H](C)[Si@H](Cl)OC: barrier 276 ± 3 kJ/mol  (addition)


From CC(=O)O[SiH2]Cl.O=CO
→ CC(=O)O[SiH](Cl)OCO: barrier 132 ± 3 kJ/mol  (addition)
→ CC(=O)O[SiH](Cl)O[C]O.[H][H]: barrier 217 ± 3 kJ/mol


From CBC.CC(=O)[SiH2]Cl
→ CB(C)[SiH](Cl)C(C)=O.[H][H]: barrier 61 ± 2 kJ/mol
→ C.CB[SiH](Cl)C(C)=O: barrier 89 ± 2 kJ/mol
→ C[BH-](C)[SiH](Cl)C(C)=[OH+]: barrier 230 ± 2 kJ/mol  (addition)


From Br.C=C[SiH2]Cl
→ C=C[SiH](Cl)Br.[H][H]: barrier 125 ± 2 kJ/mol
→ CC(Br)[SiH2]Cl: barrier 131 ± 1 kJ/mol  (addition)
→ C=C[SiH2]Br.Cl: barrier 145 ± 2 kJ/mol
→ Cl[SiH2]CCBr: barrier 149 ± 2 kJ/mol  (addition)


From Cc1ccc([SiH2]Cl)cc1.FB(F)F
→ Cc1ccc(B(F)F)cc1.F[SiH2]Cl: barrier 109 ± 4 kJ/mol


From CNCCNN.N=C1CCNO1
→ CN(CCNN)C1(N)CCNO1: barrier 168 ± 4 kJ/mol  (addition)
→ CN(CCNN)C(=N)CCNO: barrier 174 ± 4 kJ/mol


From C=CC[C@H](F)[C@](C)(Cl)C(=C)C
→ C=C1CCCC[C@H](F)[C@]1(C)Cl: barrier 198 ± 3 kJ/mol
→ C=CCC(F)C(=C)C(=C)C.Cl: barrier 221 ± 3 kJ/mol  (loss of hydrogen chloride)
→ C=CC/C(F)=C(\C)C(=C)C.Cl: barrier 225 ± 3 kJ/mol  (loss of hydrogen chloride)
→ C[C@@H]1CCC=C[C@H](F)[C@]1(C)Cl: barrier 230 ± 3 kJ/mol


From NCCOC(=S)Cl
→ [S-]C1(Cl)[NH2+]CCO1: barrier 73 ± 2 kJ/mol  (ring closure (ring of 5))
→ C=CN.O=C(S)Cl: barrier 174 ± 2 kJ/mol
→ CC=N.Cl.O=C=S: barrier 268 ± 3 kJ/mol